Computed reactant, transition state and product (electronic energies, gas phase; from a machine-learned potential, ±4 kJ/mol)

C=CC1([N+](=O)[O-])C=CC(=[NH2+])C=C1 → C=CC1=C[C@@H]2O[N+](=O)[C@H]1C=C2N

Reactant (Å):
C -1.0 0.5 2.6
C -1.2 -0.4 1.7
C -0.3 -0.7 0.6
C -1.0 -0.5 -0.7
C -0.5 0.3 -1.7
C 0.8 0.9 -1.5
N 1.2 1.7 -2.5
C 1.5 0.8 -0.3
C 1.0 -0.0 0.7
H -0.1 1.1 2.6
H -1.7 0.7 3.4
H -2.1 -1.1 1.7
H -2.0 -1.0 -0.8
H -1.1 0.5 -2.6
H 2.1 2.1 -2.4
H 0.7 1.8 -3.4
H 2.5 1.3 -0.2
H 1.6 -0.2 1.6
O -0.5 -3.0 1.4
N 0.1 -2.3 0.6
O 0.9 -2.6 -0.3

Transition state (Å), 132 kJ/mol above it:
C -1.2 0.0 3.1
C -1.7 0.0 1.8
C -0.8 0.0 0.6
C -1.3 -0.0 -0.6
C -0.3 -0.1 -1.6
C 0.9 0.7 -1.5
N 1.5 1.1 -2.7
C 1.4 0.7 -0.3
C 0.7 -0.1 0.7
H -0.2 0.0 3.3
H -1.9 0.0 3.9
H -2.8 0.0 1.6
H -2.3 -0.1 -0.9
H -0.6 -0.5 -2.6
H 2.3 1.7 -2.6
H 1.0 1.2 -3.5
H 2.4 1.1 0.0
H 1.1 -0.1 1.7
O 1.4 -2.4 0.9
N 0.9 -1.6 0.2
O 0.6 -1.8 -1.0

Product (Å), at 103 kJ/mol:
C -1.2 0.2 3.1
C -1.7 0.2 1.8
C -0.8 -0.1 0.6
C -1.3 -0.1 -0.6
C -0.1 -0.4 -1.6
C 1.0 0.6 -1.5
N 1.4 1.2 -2.6
C 1.4 0.6 -0.2
C 0.7 -0.2 0.7
H -0.2 0.1 3.3
H -1.9 0.4 3.9
H -2.7 0.3 1.6
H -2.3 -0.1 -1.0
H -0.5 -0.7 -2.6
H 2.0 1.9 -2.5
H 0.9 1.1 -3.5
H 2.3 1.2 0.1
H 1.1 -0.3 1.7
O 1.4 -2.5 0.6
N 0.9 -1.6 0.1
O 0.5 -1.8 -1.1

Changing bonds at start, saddle and product (Å; atoms numbered as listed): C3-N20 1.57, 2.41, 2.39; C5-O21 3.49, 1.99, 1.51; C9-N20 2.43, 1.62, 1.54